Calculated reactions and barriers (electronic energies, gas phase; reactants and products apart; closed-shell steps only; from a machine-learned potential)

OCCC(=[C:2]=[CH2:1])[C:3]#C[OH:4] → OCCC1=[C:2]([CH3:1])[C:3]1=C=[O:4] (rearrangement): broken O4–H5; formed C1–H5, C2–C3; ΔE = -3.2 ± 0.4 kcal/mol, Ea = 41.6 ± 0.5 kcal/mol

C=C=C(CCO)[C:1]#C[OH:2] → C=C=C(CCO)[CH:1]=C=[O:2] (rearrangement): broken O2–H3; formed C1–H3; ΔE = -31.2 ± 0.4 kcal/mol, Ea = 59.2 ± 0.4 kcal/mol

C=C=C(CC[OH:2])[C:1]#CO → C=C=C1CC[O:2][CH:1]1[C]O (rearrangement): broken O2–H3; formed C1–O2, C1–H3; ΔE = 10.1 ± 0.4 kcal/mol, Ea = 61.6 ± 0.4 kcal/mol

C=[C:1]=C(C#[C:2]O)CC[OH:3] → C=[CH:1]C1=C=[C:2](O)[O:3]CC1 (rearrangement): broken O3–H4; formed C1–H4, C2–O3; ΔE = -23.6 ± 0.4 kcal/mol, Ea = 61.8 ± 0.4 kcal/mol

CC1(C)C[CH:1]([CH2:2][F:3])C1 → CC1(C)C[C:1](=[CH2:2])C1.[FH:3] (loss of hydrogen fluoride): broken C1–H4, C2–F3; formed F3–H4; ΔE = 13.1 ± 0.6 kcal/mol, Ea = 64.4 ± 0.6 kcal/mol

C[C:1]1(C)[CH2:2][CH:3](CF)[CH2:4]1 → C[C:1](C)=[CH2:4].FC[CH:3]=[CH2:2] (retro-[2+2] cycloaddition): broken C1–C2, C3–C4; ΔE = 22.5 ± 0.6 kcal/mol, Ea = 70.1 ± 2.1 kcal/mol

CC1(C)C[CH:1]([CH2:2][F:3])[CH2:4]1 → CC1(C)C[CH:1]([F:3])[CH2:2][CH2:4]1 (rearrangement): broken C1–C4, C2–F3; formed C1–F3, C2–C4; ΔE = -20.9 ± 0.6 kcal/mol, Ea = 76.9 ± 0.6 kcal/mol

CC1(C)C[CH:2]([CH2:3][F:4])[CH2:1]1 → CC(C)(C[CH:2]=[CH2:3])[CH2:1][F:4] (rearrangement): broken C1–C2, C3–F4; formed C1–F4; ΔE = -2.1 ± 0.6 kcal/mol, Ea = 88.1 ± 0.6 kcal/mol

CC(C)C1=[N:1]N([OH:2])CC1C → CC(C)C1=[NH+:1]N([O-:2])CC1C ([1,3] hydrogen shift): broken O2–H3; formed N1–H3; ΔE = 35.5 ± 0.7 kcal/mol, Ea = 50.9 ± 0.7 kcal/mol

CC1CN(O)[N:2]=C1[CH:1](C)C → CC1CN(O)[NH:2]C1=[C:1](C)C ([1,3] hydrogen shift): broken C1–H3; formed N2–H3; ΔE = 9.5 ± 0.7 kcal/mol, Ea = 77.7 ± 0.7 kcal/mol

CC(C)C1=N[N:1]([OH:2])[CH2:3]C1C → CC(C)C(=N[N:1]=[O:2])C(C)[CH3:3] (rearrangement): broken N1–C3, O2–H4; formed C3–H4; ΔE = 12.3 ± 0.7 kcal/mol, Ea = 99.3 ± 0.7 kcal/mol

C[CH:1]1[CH:2]=C=C(P)[NH:3][NH:4]1 → C[CH:1]=[NH:4].PC(C#[CH:2])=[NH:3] (retro-[4+2] cycloaddition): broken C1–C2, N3–N4; ΔE = -9.2 ± 0.6 kcal/mol, Ea = 30.7 ± 0.6 kcal/mol

P[C:4]1=C=[CH:3][CH:2]([CH3:1])NN1 → P[CH:4](C#[CH:3])NN[CH:2]=[CH2:1] (rearrangement): broken C1–H5, C2–C3; formed C4–H5; ΔE = 2.0 ± 0.6 kcal/mol, Ea = 49.4 ± 0.6 kcal/mol

CC1C=C=[C:1]([PH2:2])[NH:3]N1 → CC(C=C=[C:1]=[PH:2])N[NH2:3] (rearrangement): broken C1–N3, P2–H4; formed N3–H4; ΔE = -5.4 ± 0.6 kcal/mol, Ea = 53.5 ± 0.7 kcal/mol

CC1C=C=[C:1](P)[NH:2][NH:3]1 → CC(C=C=[CH:1]P)[N:3]=[NH:2] (rearrangement): broken C1–N2, N3–H4; formed C1–H4; ΔE = -11.3 ± 0.6 kcal/mol, Ea = 55.5 ± 0.6 kcal/mol

C/[C:1](=C\[OH:2])OCF → C[CH:1](C=[O:2])OCF ([1,3] hydrogen shift): broken O2–H3; formed C1–H3; ΔE = -8.8 ± 0.5 kcal/mol, Ea = 68.4 ± 0.5 kcal/mol

C/C(=[CH:1]\O)[O:2][CH2:3]F → CC([CH:1](O)[CH2:3]F)=[O:2] ([1,3] shift of a group): broken O2–C3; formed C1–C3; ΔE = -19.9 ± 0.5 kcal/mol, Ea = 75.5 ± 2.1 kcal/mol

O/C=[C:2](\[CH3:1])[O:3]CF → FC[OH:3].OC=[C:2]=[CH2:1] (fragmentation): broken C1–H4, C2–O3; formed O3–H4; ΔE = 32.9 ± 0.5 kcal/mol, Ea = 80.2 ± 0.5 kcal/mol

C/[C:1](=[CH:2]\O)[O:3]CF → C[C:1]#[C:2]O.FC[OH:3] (fragmentation): broken C1–O3, C2–H4; formed O3–H4; ΔE = 37.8 ± 0.5 kcal/mol, Ea = 86.4 ± 0.5 kcal/mol

COP(OC)([CH2:1]C(F)(F)F)=[O:2] → COP(OC)(=[CH:1]C(F)(F)F)[OH:2] ([1,3] hydrogen shift): broken C1–H3; formed O2–H3; ΔE = 34.2 ± 0.8 kcal/mol, Ea = 59.3 ± 0.8 kcal/mol

CO[P:1](CC(F)(F)F)(O[CH3:3])=[O:2] → CO[P:1]1(CC(F)(F)F)([OH:2])O[CH2:3]1 (rearrangement): broken C3–H4; formed P1–C3, O2–H4; ΔE = 47.9 ± 0.8 kcal/mol, Ea = 69.7 ± 0.8 kcal/mol

COP(=O)(OC)[CH2:1][C:2](F)(F)[F:3] → COP(=O)(OC)[CH:1]=[C:2](F)F.[FH:3] (loss of hydrogen fluoride): broken C1–H4, C2–F3; formed F3–H4; ΔE = 29.8 ± 0.8 kcal/mol, Ea = 72.0 ± 0.8 kcal/mol

CO[P:2](=O)(OC)[CH2:1][C:3](F)(F)[F:4] → CO[P:2](=O)(OC)[F:4].F[C:3](F)=[CH2:1] (fragmentation): broken C1–P2, C3–F4; formed P2–F4; ΔE = 9.0 ± 0.8 kcal/mol, Ea = 74.0 ± 0.8 kcal/mol

CO[P:1](=O)(CC(F)(F)F)[O:2][CH3:3] → CO[PH:1](=O)CC(F)(F)F.[O:2]=[CH2:3] (loss of formaldehyde): broken P1–O2, C3–H4; formed P1–H4; ΔE = 46.4 ± 0.8 kcal/mol, Ea = 101.6 ± 0.8 kcal/mol

CO[P:2](=O)(OC)[CH2:1][C:3](F)(F)[F:4] → CO[P:2](=O)(OC)[C:3](F)(F)[CH2:1][F:4] (rearrangement): broken C1–P2, C3–F4; formed C1–F4, P2–C3; ΔE = 23.4 ± 0.8 kcal/mol, Ea = 110.7 ± 0.8 kcal/mol

C[C:2]1=[CH:3][N:4]1[SiH3:5].O=[CH:1]OC1CN1 → C[C@H:2]1[C@@H:3]([SiH3:5])[N:4]1[C:1](=O)O[C@H]1CN1 (two become one): broken C1–H6, N4–Si5; formed C1–N4, H6–C2, C3–Si5; ΔE = -60.2 ± 0.8 kcal/mol, Ea = 31.9 ± 0.8 kcal/mol

C1NC1O[CH:2]=[O:1].CC1=CN1[SiH3:3] → CC1=CN1[SiH2:3][O:1][CH2:2]OC1CN1 (addition): broken Si3–H4; formed O1–Si3, C2–H4; ΔE = -32.0 ± 0.8 kcal/mol, Ea = 37.2 ± 0.8 kcal/mol

C=NC(/N=C\[CH3:2])[NH2:1] → C=NC([N-]C=[CH2:2])[NH3+:1] ([1,5] hydrogen shift): broken C2–H3; formed N1–H3; ΔE = 34.7 ± 0.5 kcal/mol, Ea = 38.4 ± 0.5 kcal/mol

C=[N:1][CH:2](N)/N=C\[CH3:3] → C=[NH:1].N/[CH:2]=N/C=[CH2:3] (fragmentation): broken N1–C2, C3–H4; formed N1–H4; ΔE = 10.7 ± 0.5 kcal/mol, Ea = 44.6 ± 0.5 kcal/mol